Computed reactions and their energies (electronic energies, gas phase; reactants and products apart; closed-shell steps only; from a machine-learned potential, ±3 kJ/mol)

BrC1=CNOC1.C1=C(C2CN2)P1

| product | reaction energy (kJ/mol) |
|---|---|
| Br[C@]1([C@]2([C@H]3CN3)CP2)C=NOC1 | -240 |
| Br[C@]1([C@@H]2P=C2[C@@H]2CN2)CNOC1 | -161 |
| Br[C@H]1CON[C@@H]1[C@H]1P=C1[C@H]1CN1 | -160 |


NC1=CC(=O)C(=S)CC1

| product | reaction energy (kJ/mol) |
|---|---|
| C=C1SC(C(=C)N)C1=O | +90 |
| N=C1CCC(=S)C(=O)C1 | +35 |
| N=C1CC[C@]2(S)C(=O)[C@H]12 | +132 |
| NC1=CCC(=S)C(O)=C1 | +6 |
| CCC(=S)C(=O)C=C=N | +114 |


C=N[C@H](NC)O[C@](C)(N)CC

| product | reaction energy (kJ/mol) |
|---|---|
| CCC(C)=O.CN/C=N/CN | -4 |
| C=NC(O)NC.CCC(C)=N | +52 |
| C=N.CCC(C)(N)O/C=N\C | +57 |
| C=NC(NC)OC(=C)N.CC | +94 |
| C.C=NC(NC)OC(=N)CC | +33 |


CC#COC(N)=O

| product | reaction energy (kJ/mol) |
|---|---|
| CC#CO.N=C=O | +72 |
| CC#COC(=N)O | +71 |


CC(F)CC=N.O[C@H]1SC[C@@H]1S

| product | reaction energy (kJ/mol) |
|---|---|
| C[C@H](F)C[C@H](N)O[C@H]1SC[C@@H]1S | -67 |


CC1(C)CCSC(=O)C1(O)F

| product | reaction energy (kJ/mol) |
|---|---|
| CC1(C)CCSC(=O)C1=O.F | +65 |
| C=C(C)CCS/C(O)=C(/O)F | +183 |
| C=CC(C)(C)C(O)(F)C(O)=S | +112 |
| CC(C)(CC=S)C(O)(F)C=O | +125 |
| CC(C)CCSC(=O)C(=O)F | +42 |


CNCOCO

| product | reaction energy (kJ/mol) |
|---|---|
| C=O.CNCO | +67 |
| C=NC.OCO | +54 |
| OCO.[CH]NC | +204 |
| CNCOC=O.[H][H] | +29 |


C=C(S)[C@](O)(N=O)[C@@H](C)O

| product | reaction energy (kJ/mol) |
|---|---|
| C=C(S)/C(O)=N/O.CC=O | -41 |
| C=C(S)/C(O)=N/O.C=CO | -2 |
| C=C(S)C(=O)N(O)C(C)O | -103 |
| C/C(S)=C(/O)N=O.CC=O | +3 |